Easiest reactions found, calculated (gas phase, electronic energies; products apart; closed-shell steps only; machine-learned potential)

product, barrier, reaction energy (kcal/mol)

Start: COCC(Cl)CCC(C)=O
CO/C=C/CCC(C)=O.Cl	60.5 ± 0.7	16.8 ± 0.7
CO/C=C\CCC(C)=O.Cl	65.2 ± 0.7	18.3 ± 0.7
C=C(O)CCC(Cl)COC	71.4 ± 0.7	13.5 ± 0.7
COCC(Cl)C/C=C(/C)O	74.3 ± 0.7	12.1 ± 0.7
C=C(Cl)CCC(C)=O.CO	75.1 ± 0.7	16.4 ± 0.7
C=C=O.CCC(Cl)COC	90.8 ± 0.7	29.6 ± 0.7
C.CC(=O)CCC(Cl)C=O	94.6 ± 2.1	2.1 ± 0.7